Calculated reactions, lowest barriers found (electronic energies, gas phase; relative to separate molecules; closed-shell steps only; ±0.7 kcal/mol)

product, barrier, reaction energy (kcal/mol)

CN1CC(=O)O1.COC(C)P
COC(C)PON(C)CC=O	63.4	-13.4
COC(C)PC(=O)CN(C)O	64.0	-11.8
COC(C)(P)C(=O)CN(C)O	76.5	-11.7

* * *

CSC(=O)[C@@H]1[C@H]2O[C@]21C
CSC(=O)/C=C\C(C)=O	18.9	-53.5
CSC(=O)/C=C(/C)C=O	19.4	-53.3
CSC(=O)/C=C/C(C)=O	22.8	-57.4